Calculated reactions (gas phase, electronic energies)

FC1=[CH:1][C@@H]2[O:2][C@:3]12[SiH2]S → FC1=[C:3]([SiH2]S)[C@@H]2[C@H:1]1[O:2]2 ([1,3] shift of a group): broken O2-C3; formed C1-O2; Ea = 16 ± 1 kcal/mol, reaction energy -2 ± 1 kcal/mol

FC1=C[C@@H:1]2O[C@:2]12[SiH2]S → Fc1c[cH:1]o[c:2]1[SiH2]S (ring opening): broken C1-C2; Ea = 35 ± 2 kcal/mol, reaction energy -60 ± 1 kcal/mol

FC1=C[C@@H:1]2[O:2][C@:3]12[SiH2]S → FC1=C[C:1](=[O:2])[CH:3]1[SiH2]S (rearrangement): broken C1-H4, O2-C3; formed C3-H4; Ea = 40 ± 2 kcal/mol, reaction energy -47 ± 1 kcal/mol

FC1=[CH:1][C@@H:2]2[O:3][C@:4]12[SiH2]S → FC1=[C:4]([SiH2]S)[C:2](=[O:3])[CH2:1]1 (rearrangement): broken C2-H5, O3-C4; formed C1-H5; Ea = 42 ± 2 kcal/mol, reaction energy -50 ± 1 kcal/mol

---

C=C(C(N)[C:3](Cl)=[S:4])[CH:2]=[CH2:1] → C=C1[C@@H](N)[C@@:3]2(Cl)[CH2:1][C@@H:2]1[S:4]2 (rearrangement): formed C1-C3, C2-S4; Ea = 39 ± 2 kcal/mol, reaction energy -8 ± 1 kcal/mol

C=CC(=C)C(N)[C:1](=[S:2])[Cl:3] → C=CC(=C)C(N)[C:1][S:2][Cl:3] ([1,2] shift of a group): broken C1-Cl3; formed S2-Cl3; Ea = 44 ± 1 kcal/mol, reaction energy 27 ± 1 kcal/mol

C=C[C:1](C(C(=S)Cl)[NH2:3])=[CH2:2] → C=C[C@@:1]1([CH3:2])[C@H](C(=S)Cl)[NH:3]1 (rearrangement): broken N3-H4; formed C1-N3, C2-H4; Ea = 70 ± 1 kcal/mol, reaction energy 8 ± 1 kcal/mol